Calculated reactions (gas phase, no zero-point energy; ±0.6 kcal/mol)

C=C(/C=C/C)[CH:1]([NH2:2])[F:3]>>C=C(/C=C/C)[CH:1]=[NH:2].[FH:3]
broken C1–F3, N2–H4; formed F3–H4
barrier 40 kcal/mol

C/[CH:2]=C/C(C(N)F)=[CH2:1]>>C[C@H:2]1C=C([C@@H](N)F)[CH2:1]1
formed C1–C2
barrier 45 kcal/mol

NC(F)C(/C=C/[CH3:2])=[CH2:1]>>NC(F)/C(=C/C=[CH2:2])[CH3:1]
broken C2–H3; formed C1–H3
barrier 74 kcal/mol

NC(F)C(/C=C/[CH3:2])=[CH2:1]>>NC(F)/C(=C\C=[CH2:2])[CH3:1]
broken C2–H3; formed C1–H3
barrier 89 kcal/mol